Lowest calculated barriers found (electronic energies, gas phase; products apart; closed-shell steps only)

C=C(C)O[C@H]1C[C@@H]1C
- CC(C)=O.CC1C=C1: ΔE = 30.9 ± 0.3 kcal/mol, activation energy 62.3 ± 0.4 kcal/mol  (loss of acetone)
- C=C(C)OC=C(C)C: ΔE = -10.1 ± 0.3 kcal/mol, activation energy 73.1 ± 2.0 kcal/mol